Computed barriers and reaction energies (electronic energies, gas phase; products apart; closed-shell steps only; from a machine-learned potential, ±0.6 kcal/mol)

Cl[C@@H:4]1[C@:2](Br)(C(Br)=[O:1])C[CH2:3]1>>Cl/[CH:4]=[CH:3]/C/[C:2](Br)=C(/Br)[OH:1]
broken C2–C4, C3–H5; formed O1–H5
ΔE = 15.8 kcal/mol, barrier 58.9 kcal/mol

O=C(Br)[C@:1]1([Br:2])C[CH2:3][C@@H:4]1Cl>>O=C(Br)[C:1]1([CH:4](Cl)[Br:2])C[CH2:3]1
broken C1–Br2, C3–C4; formed C1–C3, Br2–C4
ΔE = 1.3 kcal/mol, barrier 65.0 kcal/mol

O=C(Br)[C@]1(Br)C[CH2:1][C@@H:2]1[Cl:3]>>O=C(Br)C1(Br)C[CH:1]=[CH:2]1.[ClH:3]
broken C1–H4, C2–Cl3; formed Cl3–H4
ΔE = 20.4 kcal/mol, barrier 65.2 kcal/mol

O=[C:1]([Br:2])[C@:3]1(Br)CC[C@@H:4]1Cl>>O=[C:1]1[C:3](Br)([Br:2])CC[CH:4]1Cl
broken C1–Br2, C3–C4; formed C1–C4, Br2–C3
ΔE = -11.4 kcal/mol, barrier 66.8 kcal/mol

O=[C:1]([Br:2])[C@:3]1(Br)CC[C@@H]1Cl>>ClC1CC[C:3]1(Br)[Br:2].[O+]#[C-:1]
broken C1–Br2, C1–C3; formed Br2–C3
ΔE = 8.6 kcal/mol, barrier 77.4 kcal/mol

C1NC([O:3][CH:2]=[CH2:1])=[CH:4]N1>>C1NC(=[O:3])[CH2:4]N1.[CH:1]#[CH:2]
broken C1–H5, C2–O3; formed C4–H5
ΔE = 1.6 kcal/mol, barrier 51.3 kcal/mol

C1N[CH:3]=C(O[CH:2]=[CH2:1])[NH:4]1>>C1N[C@@H:3]2C(=[N:4]1)O[C@@H:2]2[CH3:1]
broken N4–H5; formed C1–H5, C2–C3
ΔE = -0.1 kcal/mol, barrier 52.1 kcal/mol

C1=[C:3](O[CH:2]=[CH2:1])NC[NH:4]1>>C1=[N:4]CN[C@@:3]12O[C@@H:2]2[CH3:1]
broken N4–H5; formed C1–H5, C2–C3
ΔE = -11.9 kcal/mol, barrier 63.1 kcal/mol

CC(C)[C:1](CO)([OH:2])[C:3](=N)[NH2:4]>>CC(C)[C:1](CO)=[O:2].[NH+]#[C-:3].[NH3:4]
broken C1–C3, O2–H5, C3–N4; formed N4–H5
ΔE = 40.5 kcal/mol, barrier 67.2 kcal/mol

CC(C)[C:1](O)(C(=N)N)[CH2:2][OH:3]>>CC(C)[CH:1](O)C(=N)N.[CH2:2]=[O:3]
broken C1–C2, O3–H4; formed C1–H4
ΔE = 22.4 kcal/mol, barrier 95.9 kcal/mol

CC(C)[C:1](O)(CO)[C:2](=N)[NH2:3]>>CC(C)[CH:1](O)CO.N=[C:2]=[NH:3]
broken C1–C2, N3–H4; formed C1–H4
ΔE = 24.7 kcal/mol, barrier 98.4 kcal/mol

CC(C)[C:1](C(=N)N)([OH:2])[CH2:3]O>>CC(C)[C:1](C(=N)N)=[O:2].O[CH3:3]
broken C1–C3, O2–H4; formed C3–H4
ΔE = 13.8 kcal/mol, barrier 99.9 kcal/mol